Easiest calculated reactions found for CCC#N, by partner (gas phase, electronic energies; relative to separate molecules; closed-shell steps only; ±0.5 kcal/mol)

barrier and reaction energy in kcal/mol
methylborane → CBN=CCC   4   -37
dimethylborane → CC/C=N/B(C)C   9   -34
vinyl alcohol → CCC(=N)CC=O   23   -13
phenol → CCC(=N)C1C=CC=CC1=O   32   14
hydrogen chloride → CCC(=N)Cl   35   -4
pyrrole → CCC1=N[C@H]2C=C[C@@H]1N2   40   24
imidazole → CCC1=N[C@H]2C=N[C@@H]1N2   40   23
hydrogen cyanide → CC=C=NC=N   46   19
hydrazine → CCC(=N)NN   53   -15
ammonia → CCC(=N)N   58   -8